Isomers by computed energy, kJ/mol (gas phase, no zero-point energy; best shapes found; machine-learned potential, ±2 kJ/mol)

| isomer | energy |
|---|---|
| CCC(Cl)CN | 0 |
| CC(CN)CCl | 7 |
| CC[C-](Cl)C[NH3+] | 275 |

| isomer | energy |
|---|---|
| C/C=C(/CN)C(F)Cl | 0 |
| CC(Cl)/C(=C\F)CN | 7 |
| C[C@@H]1[C@@H](N)[C@H]1[C@H](F)Cl | 11 |
| CC[C@@]1([C@@H](F)Cl)CN1 | 35 |

| isomer | energy |
|---|---|
| C=C1CCC(Cl)C1 | 0 |
| C#CCCC(C)Cl | 115 |
| C#CCC(Cl)CC | 117 |

| isomer | energy |
|---|---|
| C=C(CCl)C(=N)SN | 0 |
| N=C(/C=C\CCl)SN | 5 |
| NS/C(N)=C/C=C\Cl | 13 |
| N=C(SN)[C@@H]1C[C@@H]1Cl | 38 |
| NS/C(N)=C1\CC1Cl | 107 |